Calculated start, saddle point and product (gas phase, no zero-point energy; ±0.05 eV)

[O-]/C(O)=N\Cc1ccc(C(F)(F)F)cc1 → O=C([O-])NCc1ccc(C(F)(F)F)cc1 ([1,3] hydrogen shift)

Start (Å)
C -2.292 -0.114 -0.058
N -2.546 -0.587 1.286
C -2.416 -1.897 1.406
O -2.108 -2.772 0.582
C -0.834 0.208 -0.278
C 0.096 -0.829 -0.441
C 1.440 -0.550 -0.621
C 1.884 0.774 -0.641
C 3.337 1.049 -0.822
F 3.600 2.348 -1.029
F 4.072 0.682 0.246
F 3.860 0.381 -1.868
C 0.979 1.813 -0.468
C -0.371 1.522 -0.290
H -2.593 -0.857 -0.807
H -2.870 0.799 -0.228
H -0.272 -1.847 -0.403
H 2.151 -1.355 -0.753
H 1.322 2.837 -0.481
H -1.078 2.329 -0.155
O -2.688 -2.333 2.702
H -2.903 -1.512 3.155

Saddle point (Å), 1.19 eV above the start
C -2.338 -0.113 -0.116
N -2.632 -0.763 1.130
C -2.416 -2.118 1.268
O -2.276 -2.979 0.396
C -0.872 0.215 -0.279
C 0.053 -0.825 -0.446
C 1.405 -0.553 -0.565
C 1.859 0.767 -0.514
C 3.323 1.032 -0.617
F 3.605 2.331 -0.794
F 3.997 0.646 0.483
F 3.891 0.372 -1.643
C 0.957 1.807 -0.337
C -0.401 1.523 -0.224
H -2.634 -0.785 -0.931
H -2.918 0.809 -0.210
H -0.319 -1.843 -0.464
H 2.112 -1.359 -0.701
H 1.311 2.827 -0.290
H -1.106 2.332 -0.085
O -2.372 -2.256 2.587
H -2.460 -0.980 2.388

Product (Å), -0.43 eV from the start
C -2.345 -0.112 -0.070
N -2.681 -0.820 1.142
C -2.411 -2.246 1.202
O -2.332 -2.825 0.096
C -0.873 0.199 -0.225
C 0.061 -0.847 -0.291
C 1.413 -0.568 -0.402
C 1.857 0.755 -0.450
C 3.321 1.020 -0.553
F 3.604 2.320 -0.727
F 3.994 0.629 0.545
F 3.888 0.364 -1.582
C 0.945 1.798 -0.384
C -0.412 1.511 -0.272
H -2.666 -0.752 -0.890
H -2.903 0.828 -0.120
H -0.309 -1.863 -0.250
H 2.130 -1.376 -0.453
H 1.289 2.821 -0.416
H -1.126 2.323 -0.217
O -2.304 -2.694 2.358
H -2.366 -0.379 1.992

Bond lengths, start to saddle to product (Å; atoms in order): O21-H22 0.96, 1.29, 2.35; N2-H22 2.12, 1.29, 1.01